Calculated relative energies of isomers, kJ/mol (gas phase, no zero-point energy; best shapes found; machine-learned potential, ±2 kJ/mol)

O=C(Br)CCCl  0
CC(Br)C(=O)Cl  2
CC(Cl)C(=O)Br  7
C/C(Cl)=C(\O)Br  80
C[C@H]1O[C@@]1(Cl)Br  136

C1=CC2CN2CN1  0
C=C=CC/N=C/N  22
C=C=CC/N=C\N  27
C#CC(N)CN=C  82
C#CC(CN)N=C  85
C#CC1CN1CN  133

N#Cc1ccnc(O)c1  0
N#Cc1cc[nH]c(=O)c1  4
N#CC1=CC=NC(=O)C1  104
N#C[C@H]1[C@@H]2C=NC(=O)[C@H]12  149

C/C(N)=N\CCC=O  0
CC(=N)N1CCCO1  144
C=C(N)N1CCCO1  184